Loss of propene: 12 computed examples (gas phase, no zero-point energy; closed-shell steps only; from a machine-learned potential)

(barrier; kcal/mol)
C=C(C)C(C)=N | C=CC.CC#N | 101.7 ± 0.4
CC(C)CC=N | C=CC.C=CN | 64.1 ± 0.5
C=CCC(C)=N | C=CC.CC#N | 95.8 ± 0.5
CCCOP(C)CN | C=CC.CP(O)CN | 67.0 ± 0.6
C#CC(=N)CCCC | C#CC(=C)N.C=CC | 62.1 ± 0.6
C=CCC(=N)CC#N | C=CC.N#CCC#N | 45.2 ± 0.6
C=CCC(N)/N=C/[SiH3] | C=CC.N=C/N=C/[SiH3] | 49.4 ± 0.6
CC(C)S/C(C=O)=C\F | C=CC.O=CC(=S)CF | 50.1 ± 0.6
CCCC(C)(N=O)C(=O)CC | C=CC.CC/C(O)=C(/C)N=O | 61.4 ± 0.8
C=CC(=N)CCC | C=CC.CC=C=N | 69.4 ± 0.5
C=CCCC(=N)C(C)C | C=CC.C=CCCC=N | 89.2 ± 2.1
C=CCC(=N)CCC | C=CC.CCCC#N | 42.7 ± 0.6